Calculated barriers for different R in [R]CC(O)(OC)N(C)C (loss of methanol) (electronic energies, gas phase; products apart; lowest routes found; ±3 kJ/mol)

R = 4-chlorophenyl: COC(O)(Cc1ccc(Cl)cc1)N(C)C → CN(C)C(=O)Cc1ccc(Cl)cc1.CO

R,barrier / kJ/mol,reaction energy / kJ/mol
trifluoromethoxy,153,+1
H,133,-11
methylsulfinyl,139,-6
formyl,141,-8
chloro,134,-6
aminomethyl,137,-14
cyanomethyl,135,-12
4-chlorophenyl,149,-4
dimethylphosphino,152,-7
allyl,133,-16